Calculated reactions and barriers (gas phase, no zero-point energy; relative to separate molecules; closed-shell steps only; ±0.6 kcal/mol)

CP(C)[CH3:3].O=[C:2]=[N:1]CC1CCC1>>CP(C)[CH2:3][C:2](=O)[NH:1]CC1CCC1
broken C3-H4; formed N1-H4, C2-C3
ΔE -19 kcal/mol; Ea = 69 kcal/mol

---

CP(C)[CH3:3].O=C=NC[CH:1]=[CH2:2]>>CP(C)[CH2:3][CH:1](CN=C=O)[CH3:2]
broken C3-H4; formed C1-C3, C2-H4
ΔE -25 kcal/mol; Ea = 89 kcal/mol

CP(C)[CH3:3].O=C=NC[CH:1]=[CH2:2]>>CP(C)[CH2:3][CH2:2][CH2:1]CN=C=O
broken C3-H4; formed C1-H4, C2-C3
ΔE -23 kcal/mol; Ea = 92 kcal/mol

---

CN(C)C[N:1]=[C:2]=O.C[P:4](C)[CH3:3]>>CN(C)C[N:1]([C:2](=O)[CH3:3])[P:4](C)C
broken C3-P4; formed N1-P4, C2-C3
ΔE -19 kcal/mol; Ea = 84 kcal/mol

---

CC#CC[N:1]=[C:2]=O.CP(C)[CH3:3]>>CC#CC[N:1]([CH:2]=O)[CH2:3]P(C)C
broken C3-H4; formed N1-C3, C2-H4
ΔE -8 kcal/mol; Ea = 81 kcal/mol

---

C(=[CH2:3])[OH:4].O=[C:2]=[N:1]CO>>O=[C:2]([NH:1]CO)[CH2:3]C=[O:4]
broken O4-H5; formed N1-H5, C2-C3
ΔE -30 kcal/mol; Ea = 19 kcal/mol

O=C=NC[OH:1].O[CH:3]=[CH2:2]>>O=C=NC[O:1][CH:3](O)[CH3:2]
broken O1-H4; formed O1-C3, H4-C2
ΔE -23 kcal/mol; Ea = 43 kcal/mol

O=[C:2]=N[CH2:1][OH:3].O[CH:5]=[CH2:4]>>O=[C:2](N=[CH2:1])[CH2:4][CH:5](O)[OH:3]
broken C1-O3; formed C2-C4, O3-C5
ΔE -16 kcal/mol; Ea = 58 kcal/mol

---

C(=[CH2:3])[OH:4].O=C=NC[C:1]#[N:2]>>O=C=NC[C:1](=[NH:2])[CH2:3]C=[O:4]
broken O4-H5; formed C1-C3, N2-H5
ΔE -20 kcal/mol; Ea = 20 kcal/mol

C(=[CH2:3])[OH:4].N#CCN=[C:1]=[O:2]>>N#CC/N=[C:1](/[OH:2])[CH2:3]C=[O:4]
broken O4-H5; formed C1-C3, O2-H5
ΔE -16 kcal/mol; Ea = 22 kcal/mol

N#C[CH2:1]N=[C:2]=O.O[CH:4]=[CH2:3]>>N#C/[CH:1]=N\[C:2](=O)[CH:4](O)[CH3:3]
broken C1-H5; formed C2-C4, H5-C3
ΔE -11 kcal/mol; Ea = 37 kcal/mol